Easiest reactions found, calculated (gas phase, electronic energies; products apart; machine-learned potential)

Reactions of C=CC[C@H](C(=C)N=O)[C@@H](C)O
- C[C@@H](O)[C@@H]1C[C@H]2CCC1=NO2: barrier 179 ± 3 kJ/mol, reaction energy 51 ± 3 kJ/mol
- C=C(N=O)[C@H]1C[C@@H](C)O[C@@H]1C: barrier 224 ± 3 kJ/mol, reaction energy -59 ± 3 kJ/mol
- C=C(/C=C(\C)O)N=O.C=CC: barrier 249 ± 3 kJ/mol, reaction energy 83 ± 3 kJ/mol

* * *

Reactions of COPC=C=C=N
- CO/P=C/C=C=N: barrier 150 ± 2 kJ/mol, reaction energy -84 ± 2 kJ/mol
- COP1=CC=1C=N: barrier 175 ± 2 kJ/mol, reaction energy -66 ± 2 kJ/mol
- C=O.N=C=CC=P: barrier 180 ± 2 kJ/mol, reaction energy 36 ± 2 kJ/mol
- COP1=CC=1[C]N: barrier 212 ± 2 kJ/mol, reaction energy 42 ± 2 kJ/mol
- COP/C=C\C#N: barrier 286 ± 2 kJ/mol, reaction energy -158 ± 2 kJ/mol

* * *

Reactions of N=C1BC[C@H](Cl)[C@]1(O)Br
- N=C=C(O)C(Cl)CBBr: barrier 74 ± 3 kJ/mol, reaction energy 31 ± 3 kJ/mol
- Br.N=C1BCC(Cl)C1=O: barrier 120 ± 3 kJ/mol, reaction energy 71 ± 3 kJ/mol
- N=C=C(Br)C(Cl)CBO: barrier 184 ± 3 kJ/mol, reaction energy -63 ± 3 kJ/mol
- BC(=N)C(O)(Br)C(=C)Cl: barrier 195 ± 3 kJ/mol, reaction energy 144 ± 3 kJ/mol
- Cl.N=C1BC=CC1(O)Br: barrier 258 ± 3 kJ/mol, reaction energy 72 ± 3 kJ/mol
- N=C[C@]1(Br)OBC[C@@H]1Cl: barrier 262 ± 3 kJ/mol, reaction energy -131 ± 3 kJ/mol

* * *

Reactions of COC(=O)CC(=O)O
- C=C(O)OC.O=C=O: barrier 141 ± 1 kJ/mol, reaction energy 76 ± 1 kJ/mol
- CO.O=C1CC(=O)O1: barrier 233 ± 1 kJ/mol, reaction energy 147 ± 1 kJ/mol
- CO/C(O)=C/C(=O)O: barrier 273 ± 1 kJ/mol, reaction energy 36 ± 1 kJ/mol
- COC(=O)C=C(O)O: barrier 284 ± 1 kJ/mol, reaction energy 33 ± 1 kJ/mol
- COC(=O)C=C=O.O: barrier 310 ± 1 kJ/mol, reaction energy 131 ± 1 kJ/mol
- COC(C)=O.O=C=O: barrier 312 ± 1 kJ/mol, reaction energy -33 ± 1 kJ/mol